Computed reactions, easiest found (electronic energies, gas phase; reactants and products apart; closed-shell steps only; from a machine-learned potential)

Reactions of CN1CC(O)C1(C)C

| product | reaction energy (kJ/mol) | barrier (kJ/mol) |
|---|---|---|
| C=NCC(O)C(C)C | -39 ± 2 | 259 ± 9 |
| C=C(C)C(O)CNC | -19 ± 2 | 278 ± 2 |
| CN(C)C(C)(C)C=O | -29 ± 2 | 331 ± 2 |
| CC(C)N(C)CC=O | -24 ± 2 | 331 ± 2 |
| CN1C=CC1(C)C.O | 76 ± 2 | 344 ± 2 |
| CN1CC1C(C)(C)O | -2 ± 2 | 362 ± 9 |

---

Reactions of C/C=N/C1(C(F)F)CC1

| product | reaction energy (kJ/mol) | barrier (kJ/mol) |
|---|---|---|
| C=CNC1(C(F)F)CC1 | 15 ± 3 | 286 ± 3 |
| C/C=N/[C@@]1(F)CC[C@H]1F | -18 ± 3 | 308 ± 3 |
| C/C=N/C(=C/F)CCF | 3 ± 3 | 316 ± 3 |

---

Reactions of C#CPC.CCC#CNC

| product | reaction energy (kJ/mol) | barrier (kJ/mol) |
|---|---|---|
| CCC(=C=NC)/C=C/PC | -221 ± 3 | 90 ± 3 |
| C=C(PC)C(=C=NC)CC | -220 ± 3 | 111 ± 3 |

---

Reactions of O=C1CNCOC1F

| product | reaction energy (kJ/mol) | barrier (kJ/mol) |
|---|---|---|
| C=NCC(=O)C(O)F | 31 ± 2 | 182 ± 2 |
| O=CNC/C(O)=C\F | -9 ± 2 | 271 ± 3 |
| F[C@@]12OCNC[C@@H]1O2 | 62 ± 2 | 285 ± 2 |
| O[C@@]12CN1CO[C@@H]2F | 85 ± 2 | 286 ± 2 |
| O=CNC/C(O)=C/F | -10 ± 2 | 286 ± 2 |
| OC1=CNCOC1F | 30 ± 2 | 338 ± 2 |
| C=NCOC(F)C=O | 95 ± 2 | 381 ± 9 |

---

Reactions of C[C@@H](O)[C@@H](F)CS

| product | reaction energy (kJ/mol) | barrier (kJ/mol) |
|---|---|---|
| C/C(O)=C/CS.F | 32 ± 2 | 263 ± 2 |
| C=CC(F)CS.O | 67 ± 2 | 309 ± 2 |
| C/C=C(\F)CS.O | 54 ± 2 | 323 ± 2 |
| C=C(F)C(C)O.S | 88 ± 2 | 339 ± 9 |

---

Reactions of CC/C(C=N)=N/CF

| product | reaction energy (kJ/mol) | barrier (kJ/mol) |
|---|---|---|
| CCC(=C/N)/N=C/F | -19 ± 2 | 132 ± 2 |
| C/C=C1\C(N)N1CF | 103 ± 2 | 233 ± 3 |
| C/C=C(\C=N)NCF | -2 ± 2 | 278 ± 2 |
| CC[C-](C=N)/[NH+]=C/F | 105 ± 2 | 295 ± 3 |